Calculated relative energies of isomers, kcal/mol (gas phase, no zero-point energy; best shapes found)

isomer,energy
CC1=CC(O)(Cl)CC1,0.0
CC/C(C)=C\C(=O)Cl,0.2 ± 0.6
C/C=C(C)\C=C(/O)Cl,18.4 ± 0.6
C=C(/C=C(\O)Cl)CC,20.5 ± 0.6
CCC(C)=C=C(O)Cl,37.5 ± 0.6

---

isomer,energy
N#CCC1C=C([O-])C=CC1=O,0.0
N#CCOc1ccc([O-])cc1,3.0 ± 0.8
N#CCC1([O-])C=CC(=O)C=C1,10.3 ± 0.8
N#C[CH-]C1CC(=O)C=CC1=O,11.4 ± 0.8
N#C[C@@H]1C=CC(=O)C=C[C@@H]1[O-],26.2 ± 0.8
[C-]#[N+]CC1([O-])C=CC(=O)C=C1,33.1 ± 0.8

---

isomer,energy
C=C(C)OCCC#N,0.0
CC(=O)CNC1=CC1,39.2 ± 0.6
C=C(C)OC1CC1=N,42.1 ± 0.6

---

isomer,energy
CCC(=O)C(C)=C=O,0.0
CC=C=C(C)C(=O)O,6.1 ± 0.3
C/C=C(\O)C(C)=C=O,15.3 ± 0.3
C/C=C1\OC(O)=C1C,34.8 ± 0.3
C=CC1(O)C(C)=C1O,55.3 ± 0.3